Calculated barriers (gas phase, no zero-point energy; closed-shell steps only; machine-learned potential)

reactant: C=CP(O)CC
product: C/C=P/O.C=C
barrier: 51.6 ± 0.4 kcal/mol

reactant: C=CP(O)CC
product: C=C.CCP=O
barrier: 65.2 ± 0.4 kcal/mol

reactant: C=CP(O)CC
product: C=CP=O.CC
barrier: 69.8 ± 0.4 kcal/mol

reactant: C=CP(O)CC
product: CCP1OC1C
barrier: 70.2 ± 0.4 kcal/mol


reactant: C/N=C1\CC(=O)C(=O)O1
product: C=C=O.CN=C=O.[C-]#[O+]
barrier: 61.2 ± 0.6 kcal/mol

reactant: C/N=C1\CC(=O)C(=O)O1
product: C=N[C@]12C[C@@]1(O)C(=O)O2
barrier: 67.8 ± 0.7 kcal/mol

reactant: C/N=C1\CC(=O)C(=O)O1
product: C/N=C1\C=C(O)C(=O)O1
barrier: 73.0 ± 0.6 kcal/mol

reactant: C/N=C1\CC(=O)C(=O)O1
product: CN1[C@H]2C(=O)C(=O)O[C@H]21
barrier: 73.0 ± 2.1 kcal/mol

reactant: C/N=C1\CC(=O)C(=O)O1
product: C/N=C(\C=C=O)OC=O
barrier: 75.8 ± 2.1 kcal/mol

reactant: C/N=C1\CC(=O)C(=O)O1
product: C=N[C@]12CC(=O)[C@@]1(O)O2
barrier: 98.6 ± 0.7 kcal/mol